Isomers, calculated energies in kcal/mol (electronic energies, gas phase; best shapes found; machine-learned potential, ±0.6 kcal/mol)

CC1N=BOCC1=O  0.0
CC12NB1OCC2=O  9.2
CC1=BOCC(=O)N1  17.5
CC12NB1OC=C2O  20.3

C[C@H]1ON=C(O)[C@@H]1CCF  0.0
C=CC(CCF)/C(O)=N\O  13.1
C[C@H]1[C@H](CCF)[C@@]1(O)N=O  33.1